[R]C=CO with phenol (addition): computed barriers against R (electronic energies, gas phase; relative to separate molecules; lowest routes found)

R = tert-butyl: CC(C)(C)/C=C/O.Oc1ccccc1 → CC(C)(C)[C@H](CO)[C@H]1C=CC=CC1=O

barrier, reaction energy (kJ/mol)
R = amino, 94 ± 3, -29 ± 3
R = methylthio, 154 ± 4, -15 ± 4
R = tert-butyl, 172 ± 2, +1 ± 2
R = H, 174 ± 2, -17 ± 2
R = cyano, 182 ± 4, -7 ± 4